Lowest calculated barriers found (electronic energies, gas phase; products apart; from a machine-learned potential)

{"reactant": "BC(C)(CC(C)=N)N=N", "reactions_kcal_mol": [{"product": "BC(C)CC(C)=N.N#N", "reaction_energy": -51.3, "barrier": 26.6, "error": 0.6, "type": "loss of nitrogen"}, {"product": "BC(C)(/C=C(\\C)[NH-])[NH+]=N", "reaction_energy": 44.1, "barrier": 55.6, "error": 2.1, "type": "[1,3] hydrogen shift"}, {"product": "BC(C)(CC#N)N=N.C", "reaction_energy": 2.9, "barrier": 98.8, "error": 0.7, "type": "loss of methane"}]}

{"reactant": "CC(=S)/C(C)=C\\SCN", "reactions_kcal_mol": [{"product": "C=N.CC(=S)C(C)C=S", "reaction_energy": 26.2, "barrier": 43.2, "error": 0.7}, {"product": "C=N.CC(=S)/C(C)=C\\S", "reaction_energy": 22.4, "barrier": 44.1, "error": 0.6}, {"product": "CC(=S)[C@@H](C)[C@@H]1NCS1", "reaction_energy": 8.3, "barrier": 93.5, "error": 0.6}]}

{"reactant": "CC1=C2CCCC1SC2", "reactions_kcal_mol": [{"product": "C=C1CCC[C@@H]2S[C@]12C", "reaction_energy": -33.7, "barrier": 25.9, "error": 2.1, "type": "[1,3] shift of a group"}, {"product": "C=C.C=C1CSC=C1C", "reaction_energy": -7.0, "barrier": 31.2, "error": 0.6, "type": "retro-[4+2] cycloaddition"}, {"product": "C[C@]12[C@@H]3CC[C@H]1SC[C@@H]32", "reaction_energy": -35.7, "barrier": 63.4, "error": 0.6}]}